Calculated reactions (gas phase, no zero-point energy; reactants and products apart; closed-shell steps only; from a machine-learned potential, ±2 kJ/mol)

CC(C)[C:2](O[CH2:3][Br:4])=[CH2:1] → CC(C)[C:2]1([Br:4])O[CH2:3][CH2:1]1 (rearrangement): broken C3–Br4; formed C1–C3, C2–Br4; ΔE -15 kJ/mol; activation energy 258 kJ/mol

CC(C)[C:2](=[CH2:1])[O:3]CBr → BrC[OH:3].CC(C)[C:2]#[CH:1] (fragmentation): broken C1–H4, C2–O3; formed O3–H4; ΔE 125 kJ/mol; activation energy 330 kJ/mol


FC[C:3]1([Br:4])CO1.F[C:2]#[N:1] → FC[C:3]1(/[N:1]=[C:2](/F)[Br:4])CO1 (two become one): broken C3–Br4; formed N1–C3, C2–Br4; ΔE -115 kJ/mol; activation energy 211 kJ/mol

BrC1([CH2:4][F:3])CO1.F[C:2]#[N:1] → F[C:2](=[N:1][CH2:4]C1(Br)CO1)[F:3] (two become one): broken F3–C4; formed N1–C4, C2–F3; ΔE -143 kJ/mol; activation energy 291 kJ/mol


N[C@:1]1([OH:2])C[C@H:3]1[CH2:4][Cl:5] → N[C:1](C[CH:3]=[CH2:4])=[O:2].[ClH:5] (loss of hydrogen chloride): broken C1–C3, O2–H6, C4–Cl5; formed Cl5–H6; ΔE -68 kJ/mol; activation energy 94 kJ/mol

N[C@@:1]1([OH:2])[C@H](CCl)[CH2:3]1 → N[C:1](C(CCl)[CH3:3])=[O:2] (rearrangement): broken C1–C3, O2–H4; formed C3–H4; ΔE -152 kJ/mol; activation energy 181 kJ/mol

ClC[C@@H]1C[C@:2]1([NH2:1])[OH:3] → ClCC1C[C:2]1=[O:3].[NH3:1] (loss of ammonia): broken N1–C2, O3–H4; formed N1–H4; ΔE 97 kJ/mol; activation energy 185 kJ/mol

ClC[C@@H]1C[C@:2]1([NH2:1])[OH:3] → ClCC1C[C:2]1=[NH:1].[OH2:3] (loss of water): broken N1–H4, C2–O3; formed O3–H4; ΔE 101 kJ/mol; activation energy 271 kJ/mol